Lowest calculated barriers found (gas phase, no zero-point energy; reactants and products apart; closed-shell steps only; from a machine-learned potential)

reaction, reaction energy, barrier (kcal/mol)
C=CC(CN)ONC >> C/C=C\ONC.C=N  +20.9 ± 0.6  55.4 ± 0.6
C=CC(CN)ONC >> C/C=C/ONC.C=N  +21.2 ± 0.6  55.5 ± 0.6
C=CC(CN)ONC >> C=CC(O)CN.C=N  -19.4 ± 0.6  59.6 ± 0.6
C=CC(CN)ONC >> C=CC(=C)ONC.N  +8.7 ± 0.6  71.0 ± 0.6
NO[C@H]1C[C@]1(Cl)C=C=O >> NC(Cl)(C=C=O)CC=O  -58.8 ± 0.6  39.8 ± 2.1
NO[C@H]1C[C@]1(Cl)C=C=O >> [NH3+]O[C-]1CC1(Cl)C=C=O  +66.9 ± 0.6  67.8 ± 0.6
NO[C@H]1C[C@]1(Cl)C=C=O >> O=C1C[C@@]2(Cl)C[C@@H]2ON1  +7.4 ± 0.6  88.6 ± 0.7
NO[C@H]1C[C@]1(Cl)C=C=O >> NO[C@H]1C[C@]1(Cl)C#CO  +31.7 ± 0.7  91.6 ± 0.7
C=NC(C)=S.C[Si](C)(O)NS >> C/C(S)=N/CC[Si](C)(O)NS  -20.3 ± 0.8  32.1 ± 0.8
C=NC(C)=S.C[Si](C)(O)NS >> C=[NH+]C(C)([S-])O[Si](C)(C)NS  +8.6 ± 0.8  36.6 ± 0.8
C=NC(C)=S.C[Si](C)(O)NS >> C/N=C(/C)SC[Si](C)(O)NS  -17.9 ± 0.8  50.8 ± 0.8
C=NC(C)=S.C[Si](C)(O)NS >> C=NC(C)SO[Si](C)(C)NS  +3.2 ± 0.8  64.6 ± 0.8
C=NC(C)=S.C[Si](C)(O)NS >> C/N=C(/C)SO[Si](C)(C)NS  -4.0 ± 0.8  65.0 ± 2.2
NC([SiH3])(C=O)C(=O)S >> NC([SiH3])(C=O)C(O)=S  +0.6 ± 0.6  32.3 ± 0.6
NC([SiH3])(C=O)C(=O)S >> N/C([SiH3])=C\O.O=C=S  -2.9 ± 0.6  32.3 ± 0.6
NC([SiH3])(C=O)C(=O)S >> NC(=C=O)C(=O)S.[SiH4]  +29.1 ± 0.6  53.5 ± 0.6
C=CC(S)CP(C)BC >> CBP(C)C[C@H]1S[C@H]1C  -6.6 ± 0.6  53.7 ± 0.6
C=CC(S)CP(C)BC >> CBP(C)C[C@H]1S[C@@H]1C  -7.4 ± 0.6  55.2 ± 0.6
C=CC(S)CP(C)BC >> C=CC(=[SH+])C[PH](C)=[BH-]C  +47.4 ± 2.1  59.1 ± 2.1
C=CC(S)CP(C)BC >> CBP(C)CC1CCS1  -3.8 ± 0.6  59.6 ± 2.1
C=CC(S)CP(C)BC >> C=CC=S.CBP(C)C  +17.2 ± 0.6  78.9 ± 0.6
CC(Cl)SC#N.O=C=CC1NN1 >> CC(Cl)S/C=N/C(=O)C=C1NN1  -15.0 ± 0.8  45.0 ± 0.9
CC(Cl)SC#N.O=C=CC1NN1 >> CC(Cl)SC(=N)C(=O)C=C1NN1  -12.0 ± 0.8  45.8 ± 0.8
CC(Cl)SC#N.O=C=CC1NN1 >> C[C@H](Cl)SC(=N)N1N[C@H]1C=C=O  -16.0 ± 0.8  47.9 ± 0.8